Ring closure (ring of 5), calculated reaction energy and barrier (electronic energies, gas phase; from a machine-learned potential)

reaction energy, barrier in kJ/mol
- OC#CO/C=C/S → OC1=[C-][O+]=CC1S: 40 ± 2, 147 ± 2
- CN(N)[PH]#[N+][S-] → CN1[NH2+]S[N-]P1: 45 ± 9, 71 ± 9
- CC(=O)C(=S)C#CBr → CC1=[O+]C(Br)=C=C1[S-]: 136 ± 9, 180 ± 9
- C=C(CC)N1C(=C)C1=S → C=C1C2=[N+]1[C-](CC)CS2: 154 ± 3, 182 ± 3